Computed reactions, easiest found (gas phase, no zero-point energy; reactants and products apart; closed-shell steps only)

reaction, barrier, reaction energy (kcal/mol)
COCN(C=N)CCCCO>>C=CCCO.COC/N=C/N,61.6 ± 0.8,19.1 ± 0.8
COCN(C=N)CCCCO>>C=CCCO.COC/N=C\N,67.5 ± 0.8,20.4 ± 0.8
COCN(C=N)CCCCO>>C#N.COCNCCCCO,68.2 ± 0.8,18.8 ± 0.8
COCN(C=N)CCCCO>>C=CCCN(C=N)COC.O,70.4 ± 0.8,11.3 ± 0.8
COCN(C=N)CCCCO>>C=O.CCCN(C=N)COC,92.9 ± 0.8,16.9 ± 0.8
COCN(C=N)CCCCO>>CC(CO)CCN(C=N)CO,102.8 ± 2.1,-12.9 ± 0.8
N#CC12[CH-][S+]1N2.N[C@]12CN[C@H]1N2>>N=C(C1=CSN1)N1C[C@]2(N)N[C@H]12,46.5 ± 0.8,-18.0 ± 0.8
O=C(/C=C\O)Cc1ccccc1>>O=C/C=C(\O)Cc1ccccc1,4.5 ± 0.5,0.2 ± 0.5
C#CC/C(O)=C/C(=O)CC#N>>C#CCC(=O)/C=C(\O)CC#N,5.2 ± 0.8,0.4 ± 0.8
C#CC/C(O)=C/C(=O)CC#N>>N#CCC1=CC2(O)CC2=CO1,57.5 ± 0.8,31.5 ± 0.8
C#CC/C(O)=C/C(=O)CC#N>>C=C=C.N#CCC(=O)C#CO,92.7 ± 0.8,63.0 ± 0.8
C=C1BN=CC1.C=CC(=C)NO>>C=C/C(C[BH-]1N=CCC1=C)=[NH+]/O,5.2 ± 0.8,-8.0 ± 0.8
C=C1BN=CC1.C=CC(=C)NO>>C=C1CC=NB1C(C)C(=C)NO,7.9 ± 0.8,-34.4 ± 0.8
C=C1BN=CC1.C=CC(=C)NO>>ONC1=CCC2(BN=CC2)CC1,10.7 ± 0.9,-40.0 ± 0.8
CC(=O)/C=C(\O)c1ccc(Cl)cc1>>C/C(O)=C/C(=O)c1ccc(Cl)cc1,2.7 ± 0.9,-0.6 ± 0.9
O=C(/C=C(\O)CO)COC(F)(F)F>>O=C(/C=C(\O)COC(F)(F)F)CO,2.9 ± 0.9,-2.4 ± 0.9
O=C(/C=C(\O)CO)COC(F)(F)F>>COC(F)(F)F.O=C=CC(=O)CO,65.9 ± 0.9,21.3 ± 0.9
O=C(/C=C(\O)CO)COC(F)(F)F>>OC/C(O)=C/C(O)=C\OC(F)(F)F,68.3 ± 0.9,18.1 ± 0.9
O=C1[C@H]2CCO[C@@]12Cl>>O=C(Cl)C1=CCCO1,27.9 ± 0.6,-38.2 ± 0.6
O=C1[C@H]2CCO[C@@]12Cl>>ClC1=CCCO1.[C-]#[O+],28.8 ± 0.6,-26.2 ± 0.6
O=C1[C@H]2CCO[C@@]12Cl>>C=C.O=C=CC(=O)Cl,45.6 ± 0.6,-17.6 ± 0.6